Calculated reactions, lowest barriers found (electronic energies, gas phase; products apart; ±0.03 eV)

{
  "reactant": "CC[C@H]1C[C@@H](O)SN1",
  "reactions_ev": [
    {
      "product": "CCC(CC=O)NS",
      "barrier": 2.07,
      "reaction_energy": 0.41
    },
    {
      "product": "CCC1C=CSN1.O",
      "barrier": 2.89,
      "reaction_energy": 0.58,
      "type": "loss of water"
    },
    {
      "product": "C[C@@H]1CC[C@@H](O)SN1",
      "barrier": 4.43,
      "reaction_energy": -0.08
    }
  ]
}


{
  "reactant": "C=C(CCCO)C(C)=S",
  "reactions_ev": [
    {
      "product": "CC(=S)C1CCCOC1",
      "barrier": 2.38,
      "reaction_energy": -0.43
    },
    {
      "product": "CC(=S)C1(C)CCCO1",
      "barrier": 2.44,
      "reaction_energy": -0.46
    },
    {
      "product": "C=C(S)C(=C)CCCO",
      "barrier": 2.53,
      "reaction_energy": 0.22,
      "type": "[1,3] hydrogen shift"
    },
    {
      "product": "CC1=C(C)SOCCC1",
      "barrier": 3.01,
      "reaction_energy": 0.08
    },
    {
      "product": "C=C(CC)C(C)=S.C=O",
      "barrier": 4.01,
      "reaction_energy": 0.79,
      "type": "loss of formaldehyde"
    }
  ]
}